Computed activation energies (electronic energies, gas phase; closed-shell steps only; from a machine-learned potential, ±3 kJ/mol)

reaction, barrier (kJ/mol)
O=CC(=O)CNC1=CC1 -> O[C]CNC1=CC1.[C-]#[O+] | 270
O=CC(=O)CNC1=CC1 -> CC=C=NCC(=O)C=O | 317
C/C=C/CC(F)=C=O -> C/C=C1/CC1(F)C=O | 241
C/C=C/CC(F)=C=O -> C[C@@H]1OC2=C(F)C[C@H]21 | 247
C/C=C/CC(F)=C=O -> C=C[C@@H]1C[C@@]1(F)C=O | 273
CO/C=C(/CN)CO -> C=O.CO/C=C\CN | 314
CO/C=C(/CN)CO -> COCC1(CN)CO1 | 319